Computed activation energies (electronic energies, gas phase; from a machine-learned potential)

CC(/C(C)=C(/Br)[CH3:2])=[CH2:1] → CC(=C(C)[CH3:1])C(Br)=[CH2:2] ([1,5] hydrogen shift): broken C2-H3; formed C1-H3; Ea = 163 ± 2 kJ/mol

---

CC(C([SiH3])=[CH2:2])=[CH2:1] → CC1=C([SiH3])[CH2:2][CH2:1]1 (ring closure (ring of 4)): formed C1-C2; Ea = 173 ± 2 kJ/mol

C=C(C)[C:1](=[CH2:2])[SiH3:3] → C=C(C)[CH:1]1[CH2:2][SiH2:3]1 (rearrangement): broken Si3-H4; formed C1-H4, C2-Si3; Ea = 302 ± 9 kJ/mol

---

CC1=C2C=CC[C:1]2(O)[CH2:2]1 → CC(C1=[C:1](O)CC=C1)=[CH2:2] (ring opening): broken C1-C2; Ea = 140 ± 2 kJ/mol

CC1=C2C=C[CH2:1][C:2]2([OH:3])C1 → CC1=C(/C=C\[CH3:1])[C:2](=[O:3])C1 (rearrangement): broken C1-C2, O3-H4; formed C1-H4; Ea = 219 ± 8 kJ/mol

C[C:1]1=C2C=C[CH2:2]C2(O)C1 → C[C@@H:1]1C[C@]2(O)C1=CC=[CH:2]2 ([1,5] hydrogen shift): broken C2-H3; formed C1-H3; Ea = 245 ± 2 kJ/mol

CC1=[C:1]2C=[CH:2]C[C:3]2([OH:4])C1 → CC1=[C:1]=C[CH2:2]C[C:3](=[O:4])C1 (rearrangement): broken C1-C3, O4-H5; formed C2-H5; Ea = 245 ± 2 kJ/mol

OC12CC([CH3:1])=C1C=[CH:2]C2 → OC12CC(=[CH2:1])C1=C[CH2:2]C2 ([1,5] hydrogen shift): broken C1-H3; formed C2-H3; Ea = 273 ± 2 kJ/mol

---

CC/[CH:1]=C(/CO)[S:2][CH2:3][CH3:4] → CC[CH2:1]C(CO)=[S:2].[CH2:3]=[CH2:4] (loss of ethylene): broken S2-C3, C4-H5; formed C1-H5; Ea = 202 ± 3 kJ/mol

CCS/C(=C\[CH2:1]C)[CH2:2][OH:3] → CCSC(/C=[CH:1]/C)=[CH2:2].[OH2:3] (loss of water): broken C1-H4, C2-O3; formed O3-H4; Ea = 351 ± 3 kJ/mol

CC/C=[C:1](\SCC)[CH2:2][OH:3] → CC/C=[CH:1]\SCC.[CH2:2]=[O:3] (loss of formaldehyde): broken C1-C2, O3-H4; formed C1-H4; Ea = 365 ± 3 kJ/mol

CC/C=[C:1](/[CH2:2]O)[S:3]CC → CCC=[C:1]=[CH:2]O.CC[SH:3] (fragmentation): broken C1-S3, C2-H4; formed S3-H4; Ea = 377 ± 3 kJ/mol